Calculated start, saddle point and product (gas phase, no zero-point energy; machine-learned potential, ±0.8 kcal/mol)

CC1=C(CF)C(C)(O)BCC1 → C=C1CCBC(C)(O)C1=C.F (loss of hydrogen fluoride)

Reactant (Å):
C -1.597 1.750 1.092
C -0.740 0.594 0.661
C -0.213 0.431 -0.568
C -0.491 1.350 -1.708
F 0.723 1.846 -2.222
C 0.737 -0.722 -0.880
C 2.148 -0.394 -0.348
O 0.812 -0.982 -2.282
B 0.308 -2.025 -0.121
C -0.416 -1.856 1.242
C -0.483 -0.417 1.754
H -1.250 2.116 2.059
H -1.594 2.586 0.400
H -2.630 1.425 1.233
H -1.090 2.210 -1.431
H -0.969 0.818 -2.529
H 2.140 -0.205 0.725
H 2.513 0.506 -0.844
H 2.830 -1.216 -0.563
H 1.236 -0.224 -2.698
H 0.536 -3.092 -0.597
H -1.436 -2.202 1.009
H -0.063 -2.550 2.007
H -1.258 -0.314 2.516
H 0.457 -0.162 2.253

Transition state (Å), 59.8 kcal/mol above it:
C -1.412 1.754 1.004
C -0.844 0.487 0.675
C -0.457 0.213 -0.657
C -0.734 1.181 -1.583
F 0.224 2.911 -0.605
C 0.543 -0.893 -0.965
C 1.966 -0.416 -0.612
O 0.505 -1.262 -2.342
B 0.285 -2.140 -0.050
C -0.298 -1.880 1.369
C -0.372 -0.408 1.779
H -1.599 1.915 2.060
H -0.552 2.448 0.456
H -2.239 2.091 0.381
H -1.548 1.875 -1.474
H -0.245 1.187 -2.546
H 2.068 -0.148 0.438
H 2.185 0.486 -1.190
H 2.695 -1.187 -0.856
H 1.020 -0.624 -2.843
H 0.538 -3.234 -0.440
H -1.317 -2.289 1.302
H 0.184 -2.482 2.141
H -1.008 -0.258 2.650
H 0.622 -0.054 2.072

Product (Å), at 7.3 kcal/mol:
C -1.312 1.803 0.944
C -0.795 0.605 0.622
C -0.623 0.183 -0.790
C -1.509 0.533 -1.730
F 1.586 2.596 1.316
C 0.525 -0.766 -1.081
C 1.877 -0.134 -0.705
O 0.562 -1.156 -2.448
B 0.321 -2.035 -0.169
C -0.331 -1.818 1.228
C -0.364 -0.366 1.706
H -1.499 2.065 1.977
H 0.729 2.301 1.109
H -1.574 2.528 0.185
H -2.368 1.141 -1.484
H -1.408 0.185 -2.747
H 1.939 0.168 0.338
H 2.031 0.762 -1.310
H 2.680 -0.838 -0.918
H 0.804 -0.385 -2.969
H 0.617 -3.114 -0.574
H -1.361 -2.174 1.056
H 0.064 -2.482 1.998
H -1.020 -0.241 2.567
H 0.636 -0.086 2.046

Changing bonds at start, saddle and product (Å; atoms numbered as listed): C1-H13 1.09, 1.23, 2.11; C4-F5 1.41, 2.21, 4.81; F5-H13 3.58, 1.39, 0.93